Calculated reactions, lowest barriers found (gas phase, no zero-point energy; reactants and products apart; closed-shell steps only)

product, barrier, reaction energy (kcal/mol)

COCP(C)N.O=NC1=NOC1
CP(N)COCN1OC/C1=N/O	34.5 ± 2.2	-31.8 ± 0.8  (addition)

C#CN(C)CC.CC1(O)NN1F
C=C(OC1(C)NN1F)N(C)CC	23.3 ± 0.8	-34.9 ± 0.8  (addition)

C/C=C/N(/C=C/CC)CNC
C/C=C/N/C=C/CC.C=NC	67.5 ± 0.8	17.5 ± 0.8
C/C=C/N(C)/C=C/CC.C=N	77.8 ± 0.8	17.4 ± 0.8

C=C(CC=O)C(C)(C)N
C=C1CC(O)NC1(C)C	30.7 ± 0.6	-7.3 ± 0.6
CC(C)(N)[C@H]1C[C@H]1C=O	66.1 ± 0.6	7.6 ± 0.6
C=C(/C=C/O)C(C)(C)N	68.9 ± 0.6	7.1 ± 0.6  ([1,3] hydrogen shift)
CC1(C)NC1(C)CC=O	75.0 ± 0.6	8.6 ± 0.6
C/C(N)=C1/COC(C)C1	80.2 ± 0.6	-4.6 ± 0.6
C=CCC=O.CC(C)=N	99.5 ± 0.6	18.2 ± 0.6